Calculated reactions, lowest barriers found (gas phase, no zero-point energy; products apart; closed-shell steps only; ±0.6 kcal/mol)

CC/C(=C/N(C)C=O)CP

| product | barrier (kcal/mol) | reaction energy (kcal/mol) |
|---|---|---|
| C=O.CCC(=C/P)/C=N/C | 65.9 | 37.4 |

N#CC(O)(/C=C/N)CN

| product | barrier (kcal/mol) | reaction energy (kcal/mol) |
|---|---|---|
| N=C/C=C(\O)CN.[C-]#[NH+] | 52.1 | 30.6 |
| C=CN.N#CC(=O)CN | 63.4 | 20.6 |
| N#CC(=C=CN)CN.O | 82.6 | 28.0 |